Computed reactions, easiest found (electronic energies, gas phase; products apart, ions in contact; closed-shell steps only; from a machine-learned potential)

product, barrier, reaction energy (kcal/mol)

C=C=C1N=CNCO1
C=C=C=NC=N.C=O	49.1 ± 0.6	37.8 ± 0.6
C=CC(=O)/N=C\N=C	53.4 ± 0.6	-17.1 ± 0.6
C=C=C(O)/N=C\N=C	65.8 ± 0.7	12.7 ± 0.6
CC#C/N=C\NC=O	69.3 ± 0.6	-6.0 ± 0.6

* * *

CN1CCC(O)(Cl)C1=N
CN1CCC(=O)C1=[NH2+].[Cl-]	17.8 ± 0.6	-2.0 ± 0.6
CN1CCC(=O)C1=N.Cl	37.6 ± 0.6	9.7 ± 0.6
CN1CC=C(O)C1=N.Cl	46.0 ± 0.6	14.0 ± 0.6
CN1CC=C(Cl)C1=N.O	79.5 ± 0.6	16.0 ± 0.6
CCN(C)C(=N)C(=O)Cl	89.4 ± 0.6	10.8 ± 0.6
CN(C#N)CCC(O)Cl	104.0 ± 0.7	16.7 ± 0.6

* * *

O=CC(=O)SC#CNO
[O-]/C=C(/O)[S+]=C=C=NO	38.5 ± 0.7	26.0 ± 2.1
O=C=COC(=C=S)NO	39.6 ± 0.6	20.1 ± 0.6
N=C=C(O)SC(=O)C=O	43.0 ± 2.1	-46.6 ± 0.6
O=CC(=O)[S+]=C=CN[O-]	70.1 ± 2.1	15.4 ± 0.6

* * *

C=CC1(C(C)C)CCN1
C=CN/C(=C\C)C(C)C	59.0 ± 2.1	-10.4 ± 0.6
C=CC(=C)C(C)C.C=N	62.5 ± 2.1	12.8 ± 0.6

* * *

C[C@H]1C[C@@H](C)C(=O)[C@H]1N
C[C@H]1C[C@@H](C)[C@@H](O)C1=N	47.1 ± 0.6	6.0 ± 0.6
C[C@H]1C[C@@H](C)[C@@]2(O)N[C@@H]12	59.9 ± 0.6	18.9 ± 0.6
CC1=C(O)[C@@H](N)[C@@H](C)C1	77.1 ± 0.6	9.6 ± 0.6
CCCC(C)C=N.[C-]#[O+]	87.1 ± 0.6	18.7 ± 0.6
C/C=C(\N)C(=O)C(C)C	90.0 ± 2.1	7.0 ± 0.6

* * *

O=CC1C=CCCC1=O
O=C1CC=C[C@H]2[C@@H](O)[C@@H]12	40.5 ± 0.4	13.8 ± 0.4
O=C=CC/C=C\C=C/O	58.0 ± 0.4	29.8 ± 0.4
O=CC1=C(O)CCC=C1	58.1 ± 0.4	-7.9 ± 0.4
C=C/C=C\C(C=O)C=O	78.9 ± 0.5	25.3 ± 0.4
O=C[C@H]1[C@@H]2C=CC[C@]12O	79.1 ± 0.4	18.3 ± 0.4